Easiest reactions found, calculated (gas phase, electronic energies; reactants and products apart; closed-shell steps only)

{
 "reactant": "CNC(O)[SiH3].NNCCC=S",
 "reactions_kj_mol": [
  {
   "product": "CN.NNCCC=S.O=C[SiH3]",
   "barrier": 98,
   "reaction_energy": 72,
   "error": 3,
   "type": "loss of methylamine"
  }
 ]
}

---

{
 "reactant": "ClCOCCBr",
 "reactions_kj_mol": [
  {
   "product": "Br.C=COCCl",
   "barrier": 259,
   "reaction_energy": 82,
   "error": 2,
   "type": "loss of hydrogen bromide"
  },
  {
   "product": "CC(Br)OCCl",
   "barrier": 277,
   "reaction_energy": -23,
   "error": 2
  },
  {
   "product": "C=CBr.OCCl",
   "barrier": 313,
   "reaction_energy": 76,
   "error": 2
  },
  {
   "product": "C=O.ClCCBr",
   "barrier": 322,
   "reaction_energy": 50,
   "error": 2,
   "type": "loss of formaldehyde"
  },
  {
   "product": "CCl.O=CCBr",
   "barrier": 364,
   "reaction_energy": 34,
   "error": 2,
   "type": "loss of chloromethane"
  }
 ]
}

---

{
 "reactant": "C#COCN1CC(Cl)=C=NS1",
 "reactions_kj_mol": [
  {
   "product": "C#COCN=C.S=NC#CCl",
   "barrier": 184,
   "reaction_energy": 189,
   "error": 9,
   "type": "retro-[4+2] cycloaddition"
  },
  {
   "product": "O=C=CCN1CC(Cl)=C=NS1",
   "barrier": 190,
   "reaction_energy": -166,
   "error": 3,
   "type": "[1,3] shift of a group"
  }
 ]
}

---

{
 "reactant": "CC(C)OC(=N)O",
 "reactions_kj_mol": [
  {
   "product": "CC(C)OC(N)=O",
   "barrier": 153,
   "reaction_energy": -75,
   "error": 2,
   "type": "[1,3] hydrogen shift"
  },
  {
   "product": "C=CC.NC(=O)O",
   "barrier": 196,
   "reaction_energy": 2,
   "error": 2,
   "type": "loss of propene"
  },
  {
   "product": "CC(C)NC(=O)O",
   "barrier": 234,
   "reaction_energy": -88,
   "error": 2,
   "type": "[1,3] shift of a group"
  },
  {
   "product": "C=CC.N=C(O)O",
   "barrier": 276,
   "reaction_energy": 80,
   "error": 2,
   "type": "loss of propene"
  },
  {
   "product": "CC(C)OC#N.O",
   "barrier": 306,
   "reaction_energy": 103,
   "error": 2,
   "type": "loss of water"
  },
  {
   "product": "CC(C)O.N#CO",
   "barrier": 310,
   "reaction_energy": 131,
   "error": 2
  }
 ]
}

---

{
 "reactant": "O=CC1(F)CCONC1=O",
 "reactions_kj_mol": [
  {
   "product": "O=CC1(F)CCON=C1O",
   "barrier": 184,
   "reaction_energy": 15,
   "error": 3,
   "type": "[1,3] hydrogen shift"
  },
  {
   "product": "O[C@H]1OC2=NOCC[C@]21F",
   "barrier": 253,
   "reaction_energy": 110,
   "error": 3
  },
  {
   "product": "N=C(O)C(F)(C=O)CC=O",
   "barrier": 260,
   "reaction_energy": -111,
   "error": 3
  },
  {
   "product": "NC(=O)C(F)(C=O)CC=O",
   "barrier": 267,
   "reaction_energy": -181,
   "error": 9
  },
  {
   "product": "F.O=CC1=CCONC1=O",
   "barrier": 268,
   "reaction_energy": 19,
   "error": 3,
   "type": "loss of hydrogen fluoride"
  },
  {
   "product": "O=C[C@]1(F)C[C@@H](O)NC1=O",
   "barrier": 356,
   "reaction_energy": -206,
   "error": 3
  }
 ]
}

---

{
 "reactant": "C=C1OC(OCF)N1C",
 "reactions_kj_mol": [
  {
   "product": "C/N=C\\OCF.C=C=O",
   "barrier": 114,
   "reaction_energy": 20,
   "error": 3,
   "type": "retro-[2+2] cycloaddition"
  },
  {
   "product": "C/N=C/OCF.C=C=O",
   "barrier": 148,
   "reaction_energy": 13,
   "error": 3,
   "type": "retro-[2+2] cycloaddition"
  },
  {
   "product": "C=C=NC.O=COCF",
   "barrier": 173,
   "reaction_energy": 9,
   "error": 3,
   "type": "retro-[2+2] cycloaddition"
  }
 ]
}

---

{
 "reactant": "CN(N)/C(Cl)=C/C(C)(C)Cl",
 "reactions_kj_mol": [
  {
   "product": "C[N+](=N)[C-](Cl)CC(C)(C)Cl",
   "barrier": 171,
   "reaction_energy": 32,
   "error": 3,
   "type": "[1,4] hydrogen shift"
  },
  {
   "product": "CC(/C(Cl)=N/N)C(C)(C)Cl",
   "barrier": 302,
   "reaction_energy": -99,
   "error": 3,
   "type": "[1,3] shift of a group"
  },
  {
   "product": "C=N/C(Cl)=C/C(C)(C)Cl.N",
   "barrier": 302,
   "reaction_energy": -45,
   "error": 3,
   "type": "loss of ammonia"
  },
  {
   "product": "CN1NC1(Cl)CC(C)(C)Cl",
   "barrier": 308,
   "reaction_energy": 14,
   "error": 3
  },
  {
   "product": "CN(N)[C@H](Cl)[C@@H]1C[C@]1(C)Cl",
   "barrier": 373,
   "reaction_energy": 9,
   "error": 9
  }
 ]
}

---

{
 "reactant": "N#Cc1ccoc1ON",
 "reactions_kj_mol": [
  {
   "product": "N#CC1(N)C=COC1=O",
   "barrier": 86,
   "reaction_energy": -169,
   "error": 9,
   "type": "[1,3] shift of a group"
  },
  {
   "product": "N=c1[nH]oc2occc12",
   "barrier": 298,
   "reaction_energy": 28,
   "error": 3
  },
  {
   "product": "N=C=C1C=COC12NO2",
   "barrier": 319,
   "reaction_energy": 148,
   "error": 3
  }
 ]
}